Easiest reactions found, calculated (gas phase, electronic energies; reactants and products apart; closed-shell steps only)

From CCC(CC)C(C)Cl

| product | reaction energy (kJ/mol) | barrier (kJ/mol) |
|---|---|---|
| CC=C(CC)CC.Cl | 76 ± 2 | 223 ± 2 |
| C=CC(CC)CC.Cl | 89 ± 2 | 238 ± 2 |
| CCC(CC)CCCl | 13 ± 2 | 309 ± 2 |

* * *

From C=C[Si](C)(C)OC(N)O

| product | reaction energy (kJ/mol) | barrier (kJ/mol) |
|---|---|---|
| C=C[Si](C)(C)O.NC=O | -9 ± 3 | 136 ± 3 |
| C=C[Si](C)(C)OC=O.N | -6 ± 3 | 156 ± 3 |
| C=C[Si](C)(C)O.N=CO | 36 ± 3 | 168 ± 3 |
| C=C[Si](C)(C)OC=N.O | 37 ± 3 | 205 ± 3 |
| C[C@@H]1O[C@@H](N)O[Si]1(C)C | -23 ± 3 | 253 ± 3 |
| C[Si]1(C)CCOC(N)O1 | -42 ± 3 | 270 ± 3 |

* * *

From FOC1CCSS1

| product | reaction energy (kJ/mol) | barrier (kJ/mol) |
|---|---|---|
| FC1CCSSO1 | -288 ± 2 | 58 ± 3 |
| FC1OCCSS1 | -293 ± 2 | 195 ± 2 |

* * *

From CO/C=N/C(C)OC#CN

| product | reaction energy (kJ/mol) | barrier (kJ/mol) |
|---|---|---|
| C/C=N\C(OC)C(N)=C=O | -90 ± 3 | 80 ± 3 |
| C=C/N=C/OC.NC#CO | 83 ± 3 | 211 ± 3 |
| CO/C=N/[C@@H]1C[C@H]([C]N)O1 | 7 ± 3 | 247 ± 9 |
| CO/C=N/C(C)O[C]C=N | 72 ± 3 | 318 ± 3 |

* * *

From CC1(O)[SiH2]S1.OCCCF

| product | reaction energy (kJ/mol) | barrier (kJ/mol) |
|---|---|---|
| CC(O)S[SiH2]OCCCF | -223 ± 3 | 75 ± 3 |
| CC(O)=S.OCCC[SiH2]F | -218 ± 3 | 149 ± 9 |

* * *

From CNC1(N(C)O)CCCC1

| product | reaction energy (kJ/mol) | barrier (kJ/mol) |
|---|---|---|
| C=NC1(NC)CCCC1.O | -92 ± 3 | 252 ± 3 |
| CNC1=CCCC1.CNO | 65 ± 3 | 293 ± 3 |
| CN=O.CNC1CCCC1 | 105 ± 3 | 387 ± 3 |